Lowest calculated barriers found (gas phase, electronic energies; products apart; ±2 kJ/mol)

Reactions of C=C(NN)C(=O)Cl
→ C=C1NNC1=O.Cl: barrier 165 kJ/mol, ΔE 86 kJ/mol  (loss of hydrogen chloride)
→ C=C=NN.Cl.[C-]#[O+]: barrier 223 kJ/mol, ΔE 142 kJ/mol
→ C/C(=N/N)C(=O)Cl: barrier 256 kJ/mol, ΔE -45 kJ/mol  ([1,3] hydrogen shift)
→ C=C1NNC1(O)Cl: barrier 258 kJ/mol, ΔE 102 kJ/mol
→ NNC1=C(Cl)OC1: barrier 288 kJ/mol, ΔE 174 kJ/mol  (ring closure (ring of 4))
→ C=C=C(O)Cl.N=N: barrier 291 kJ/mol, ΔE 248 kJ/mol